Isomers, calculated energies in kJ/mol (gas phase, no zero-point energy; best shapes found; ±2 kJ/mol)

| isomer | energy |
|---|---|
| NCC1CCC=C1Cl | 0 |
| Cl[C@]12CCC[C@H]1CN2 | 21 |
| N[C@H]1CC[C@H]2C[C@]21Cl | 25 |

---

| isomer | energy |
|---|---|
| CCC(=S)/C(C)=C/F | 0 |
| CCC1=C(C)C(F)S1 | 14 |
| C/C(CF)=C1\SC1C | 34 |

---

| isomer | energy |
|---|---|
| C=C1NCC=C1C(C)=O | 0 |
| C=C1NC[C@H]2C(=O)[C@@]12C | 109 |
| C=C1NCC=C2OC12C | 238 |
| CC1=NCC=C2OC21C | 318 |

---

| isomer | energy |
|---|---|
| C=CC1CBOCN1 | 0 |
| B1C[C@H]2NCO[C@H]2C1 | 112 |
| OCNC1C=CBC1 | 133 |
| C=N[C@@H]1CBC[C@@H]1O | 133 |
| B1/C=C\OCNCC1 | 145 |
| B1/C=C\NCOCC1 | 147 |
| BCC1OCNC1=C | 211 |